Lowest calculated barriers found (electronic energies, gas phase; reactants and products apart; closed-shell steps only)

**F.N#CCCl**

| product | barrier (kcal/mol) | reaction energy (kcal/mol) |
|---|---|---|
| N=C(F)CCl | 47.1 ± 0.3 | -6.5 ± 0.4 |
| Cl.N#CCF | 66.0 ± 0.4 | +6.4 ± 0.4 |
| F/N=C/CCl | 90.0 ± 0.4 | +40.3 ± 0.4 |

---

**C#CC1(C)N=C(CF)S1**

| product | barrier (kcal/mol) | reaction energy (kcal/mol) |
|---|---|---|
| C#C/C(C)=N\C(=S)CF | 19.5 ± 0.6 | -4.3 ± 0.6 |
| C#C/C(C)=N/C(=S)CF | 20.4 ± 0.6 | -3.4 ± 0.6 |
| C#CC(C)=S.N#CCF | 57.9 ± 0.6 | +8.8 ± 0.6 |
| C=C1N2/C(=C/F)SC12C | 62.6 ± 0.6 | +17.9 ± 0.6 |
| C#CC1(C)N/C(=C/F)S1 | 74.4 ± 0.7 | +10.8 ± 0.6 |

---

**C[SiH2][C@@H]1C=N[C@@]1(C)S**

| product | barrier (kcal/mol) | reaction energy (kcal/mol) |
|---|---|---|
| C[SiH2]/C=C/N=C(\C)S | 30.1 ± 0.6 | -11.3 ± 0.6 |
| C[SiH2]/C=C\N=C(\C)S | 31.0 ± 0.6 | -13.3 ± 0.6 |
| C[SiH2][C@@H]1C=[NH+][C@@]1(C)[S-] | 37.7 ± 0.6 | +21.3 ± 0.6 |
| C[SiH2]C1=CN=C1C.S | 64.6 ± 0.6 | +48.6 ± 0.6 |
| C#N.C[SiH2]/C=C(\C)S | 65.8 ± 2.1 | -0.5 ± 0.6 |

---

**CNC(C)(C)CC(C)=N**

| product | barrier (kcal/mol) | reaction energy (kcal/mol) |
|---|---|---|
| CC1(N)CNC(C)(C)C1 | 85.4 ± 0.6 | -12.2 ± 0.6 |